Calculated reactions (gas phase, electronic energies; closed-shell steps only; from a machine-learned potential)

COCOCc1ccc([NH2:2])[cH:1]c1>>COCOCC1=C[CH2:1]C(=[NH:2])C=C1
broken N2–H3; formed C1–H3
Ea = 3.51 ± 0.04 eV, ΔE = 1.16 ± 0.04 eV

COCOCc1cc[c:2]([NH2:3])[cH:1]c1>>COCOCC1=C[C@@H:1]2[C@H:2](C=C1)[NH:3]2
broken N3–H4; formed C1–N3, C2–H4
Ea = 4.02 ± 0.10 eV, ΔE = 2.04 ± 0.04 eV

COCO[CH2:1]c1cc[c:2](N)cc1>>COCO[CH:1]=C1C=C[CH:2](N)C=C1
broken C1–H3; formed C2–H3
Ea = 4.37 ± 0.04 eV, ΔE = 1.40 ± 0.04 eV